Isomers by computed energy, kcal/mol (gas phase, no zero-point energy; best shapes found; from a machine-learned potential, ±0.8 kcal/mol)

| isomer | energy |
|---|---|
| C[C@H]1COC(=O)[C@H]1CP(C)C | 0 |
| C=C(C)C(CP(C)C)C(=O)O | 7 |
| C=C1CC(O)(O)C1CP(C)C | 37 |